Isomers, calculated energies in kcal/mol (gas phase, electronic energies; best shapes found; from a machine-learned potential)

[N-]=[N+]=NC(=O)[C@@H]1CCC[C@@H]1S  0.0
N=NN1C(=O)[C@@H]2[C@H]1CC[C@@H]2S  12.8 ± 0.8
S[C@H]1CCC[C@H]1c1nnno1  12.8 ± 0.8

---

C[C@]1(Cl)OCO[C@@]1(C)O  0.0
CC(=O)C(C)(Cl)OCO  7.4 ± 0.6
C=C(O)C(C)(Cl)OCO  19.8 ± 0.6

---

C=C1CONC(=O)C1C  0.0
C/C=C(\C)CON=C=O  20.6 ± 2.1
C=C(C)C(C)C(=O)N=O  26.5 ± 2.1
C=C(C)C1(C)C(=O)N1O  37.5 ± 2.1
C=C(C)/C(C)=C(\[O-])[NH+]=O  38.2 ± 2.1

---

CC1=N[C@@H]2CNC[C@H]12  0.0
C[C@@]12CNC[C@@H]1C=N2  3.1 ± 0.6
C=NCC1CN=C1C  16.8 ± 0.6
C=NC/C=C(\C)N=C  17.9 ± 0.6
C=C1C2CNCN1C2  22.2 ± 0.6
C=NCC1CNC1=C  22.5 ± 0.6
CN1C[C@@H]2C=N[C@@]21C  27.9 ± 0.6
C=NCN1CC=C1C  29.8 ± 0.6

---

C=C(C=S)C(N)=O  0.0
C=C(C=S)/C=[NH+]/[O-]  60.1 ± 0.5
C=C(C=S)C1NO1  70.7 ± 0.5

---

COP(=O)(O)C1CCCC1C  0.0
COP(=O)(OC)C1CCCC1  13.8 ± 0.8
COP(O)(OC)=C1CCCC1  60.4 ± 0.8
COP1(O)(OC)C2CCC1C2  67.0 ± 0.8
C=CCCC=P(O)(OC)OC  71.6 ± 0.8
COP1(O)(OC)C2CCCC21  74.4 ± 0.8

---

CC(=O)/C=C(/Br)C(C)(O)F  0.0
CC(=O)/C=C(\Br)C(C)(O)F  2.0 ± 0.7
CC(O)=C=C(Br)C(C)(O)F  22.2 ± 0.7

---

C=C(CC(S)NO)C(=O)O  0.0
ONC1CC(=C(O)O)CS1  10.8 ± 0.7
C=C(CC([S-])[NH2+]O)C(=O)O  13.6 ± 0.7
C=C(CC(S)[NH2+][O-])C(=O)O  22.2 ± 0.7

---

CC1=C[C@@H](N)N[C@H]1C  0.0
C/C(=C\C=N)C(C)N  9.8 ± 0.6
CC(=C=CN)C(C)N  26.9 ± 0.6

---

O=C1CC(Cl)[S+]2S[BH-]12  0.0
O=C[B-]12CC(Cl)[S+]1S2  8.3 ± 0.6
O=C1S[S+]2[BH-]1CC2Cl  12.3 ± 0.6
O=C1SC2C[BH-]1[S+]2Cl  19.0 ± 0.6